Calculated barriers (electronic energies, gas phase)

OP/C(=N/C#[N:1])[NH2:2] → OPC(N=C=[NH:1])=[NH:2] ([1,5] hydrogen shift): broken N2-H3; formed N1-H3; barrier 39.1 ± 0.5 kcal/mol


C=CN[C:2](C(C)[SH:3])=[C:1]=C → C=CN[C@@:2]1([CH:1]=C)[C@H](C)[S:3]1 (rearrangement): broken S3-H4; formed C1-H4, C2-S3; barrier 28.0 ± 0.6 kcal/mol

C=CN[C:2](=C=[CH2:1])[CH:3](C)[SH:4] → C=CN[C:2]#C[CH3:1].C[CH:3]=[S:4] (fragmentation): broken C2-C3, S4-H5; formed C1-H5; barrier 47.6 ± 0.6 kcal/mol

C=C[NH:2]C(C(C)S)=[C:1]=C → C=C/[N:2]=C(\C(C)S)[CH:1]=C ([1,3] hydrogen shift): broken N2-H3; formed C1-H3; barrier 53.3 ± 0.6 kcal/mol

C=[C:1]=C(NC=[CH2:2])C(C)S → C=[C:1]1[C-](C(C)S)[NH+]=C[CH2:2]1 (ring closure (ring of 5)): formed C1-C2; barrier 59.3 ± 0.6 kcal/mol

C=C[NH:3]C(C(C)S)=[C:2]=[CH2:1] → C=C[N:3]1C(C(C)S)=[C:2]1[CH3:1] (rearrangement): broken N3-H4; formed C1-H4, C2-N3; barrier 83.0 ± 2.1 kcal/mol


CC/[CH:1]=[O+]\[B-:2](F)(F)[F:3] → CC[CH:1](O[B:2](F)F)[F:3] ([1,3] shift of a group): broken B2-F3; formed C1-F3; barrier 26.6 ± 0.6 kcal/mol

C[CH2:2]/[CH:1]=[O+:3]\[B-](F)(F)F → C[CH:2]1[CH2:1][O+:3]1[B-](F)(F)F (rearrangement): broken C2-H4; formed C1-H4, C2-O3; barrier 59.6 ± 0.6 kcal/mol